Calculated reactions and barriers (gas phase, no zero-point energy; relative to separate molecules; products apart, ions in contact; closed-shell steps only; from a machine-learned potential)

CC1SCCC(=[NH:1])N1N([SiH3])[SH:2]>>CC1SCCC([NH2:1])=[N+]1N([SiH3])[S-:2]
broken S2–H3; formed N1–H3
barrier 59 ± 3 kJ/mol   energy change 35 ± 3 kJ/mol

CC1SCCC(=[NH:1])[N:2]1[N:3](S)[SiH3:4]>>CC1SCCC([NH:1][SiH2:4][NH:3]S)=[N:2]1
broken N2–N3, Si4–H5; formed N1–Si4, N3–H5
barrier 162 ± 3 kJ/mol   energy change -225 ± 3 kJ/mol

CC1SCCC(=N)[N:1]1N([SiH3])[SH:2]>>CC1SCCC(=N)[NH+:1]1N([SiH3])[S-:2]
broken S2–H3; formed N1–H3
barrier 196 ± 3 kJ/mol   energy change 159 ± 3 kJ/mol

CC1SCCC(=N)[N:1]1N(S)[SiH3:2]>>CC1SCCC(=N)[NH+:1]1N(S)[SiH2-:2]
broken Si2–H3; formed N1–H3
barrier 282 ± 3 kJ/mol   energy change 253 ± 3 kJ/mol

FCOC(=[S:1])[CH:2]1CCN1>>FCO/C([SH:1])=[C:2]1/CCN1
broken C2–H3; formed S1–H3
barrier 264 ± 3 kJ/mol   energy change 39 ± 3 kJ/mol

FCOC(=S)[CH:1]1[CH2:2][CH2:3][NH:4]1>>FCOC(=S)[CH:1]=[NH:4].[CH2:2]=[CH2:3]
broken C1–C2, C3–N4
barrier 266 ± 9 kJ/mol   energy change 53 ± 3 kJ/mol

F[CH2:1][O:2][C:3](=S)C1CCN1>>F[CH:1]=[O:2].S=[CH:3]C1CCN1
broken C1–H4, O2–C3; formed C3–H4
barrier 281 ± 3 kJ/mol   energy change 31 ± 3 kJ/mol

S=C(O[CH2:2][F:1])C1CC[NH:3]1>>S=C1O[CH2:2][NH+:3]2CCC12.[F-:1]
broken F1–C2; formed C2–N3
barrier 301 ± 3 kJ/mol   energy change 133 ± 3 kJ/mol

C=C(N)C([OH:3])=[S:4].N#CC[CH:1]=[NH:2]>>C=C(N)C(=[O:3])[S:4][CH:1](CC#N)[NH2:2]
broken O3–H5; formed C1–S4, N2–H5
barrier 19 ± 3 kJ/mol   energy change -101 ± 3 kJ/mol

N#CC[CH:1]=[NH:2].OC(=S)C(=[CH2:3])[NH2:4]>>N#CC[CH:1]([NH2:2])[CH2:3]C(C(O)=S)=[NH:4]
broken N4–H5; formed C1–C3, N2–H5
barrier 108 ± 3 kJ/mol   energy change -103 ± 3 kJ/mol

N=CC[C:2]#[N:1].OC(=S)C(=[CH2:3])[NH2:4]>>N=CC[C:2](=[NH:1])[CH2:3]C(C(O)=S)=[NH:4]
broken N4–H5; formed N1–H5, C2–C3
barrier 128 ± 3 kJ/mol   energy change -29 ± 3 kJ/mol

C=C(N)C([OH:3])=[S:4].N#CC[CH:1]=[NH:2]>>C=C(N)C(=[O:3])[S:4][NH:2][CH2:1]CC#N
broken O3–H5; formed C1–H5, N2–S4
barrier 194 ± 3 kJ/mol   energy change -58 ± 3 kJ/mol

C[SiH](O)C#C/[CH:1]=[N:2]/[NH2:3]>>C[SiH](O)C#C[C:1]#[N:2].[NH3:3]
broken C1–H4, N2–N3; formed N3–H4
barrier 240 ± 2 kJ/mol   energy change -73 ± 2 kJ/mol

C[SiH]([OH:1])[C:2]#[C:3]/C=N/N>>C[SiH]1[O:1]/[C:2]1=[CH:3]/C=N/N
broken O1–H4; formed O1–C2, C3–H4
barrier 307 ± 2 kJ/mol   energy change 106 ± 2 kJ/mol

C[SiH](O)[C:1]#C/C=N/[NH2:2]>>C[SiH](O)[CH:1]=C=CN=[NH:2]
broken N2–H3; formed C1–H3
barrier 354 ± 2 kJ/mol   energy change 41 ± 2 kJ/mol

C[C:3](O)=[C:4]=CF.N=C[N:1]=C(O)[OH:2]>>C[C:3](O)([N:1](C=N)C(O)=[O:2])/[CH:4]=C/F
broken O2–H5; formed N1–C3, H5–C4
barrier 52 ± 4 kJ/mol   energy change -168 ± 4 kJ/mol

CC([OH:3])=[C:4]=CF.OC(O)=N[CH:2]=[NH:1]>>CC(=[O:3])/[C:4](=C/F)[CH:2](N=C(O)O)[NH2:1]
broken O3–H5; formed N1–H5, C2–C4
barrier 67 ± 4 kJ/mol   energy change -153 ± 4 kJ/mol

CC(=C=[CH:4][F:5])[OH:3].OC(=NC=[NH:1])[OH:2]>>CC(C#[CH:4])=[O:3].OC(/N=C\[NH2:1])=[O:2].[FH:5]
broken O2–H6, O3–H7, C4–F5; formed N1–H6, F5–H7
barrier 123 ± 4 kJ/mol   energy change -36 ± 4 kJ/mol

C[C:2](=C=[NH:3])CO.C[CH2:1]F>>C[C@@H:1](F)[C@:2](C)([C][NH2:3])CO
broken C1–H4; formed C1–C2, H4–N3
barrier 291 ± 3 kJ/mol   energy change 3 ± 3 kJ/mol